Easiest reactions found, calculated (electronic energies, gas phase; products apart; ±3 kJ/mol)

reaction, barrier, reaction energy (kJ/mol)
C=C(C)S/C(=C\O)CC>>CCC1(C=O)SC1(C)C  162  -42
C=C(C)S/C(=C\O)CC>>C=CC.CCC(=S)C=O  239  81
C=C(C)S/C(=C\O)CC>>C=C(C)SC(C=O)CC  280  -12
C=C(C)S/C(=C\O)CC>>C=C=C.CCC(=S)CO  304  166